Calculated start, saddle point and product (gas phase, no zero-point energy; from a machine-learned potential, ±0.8 kcal/mol)

CC(F)(F)C1C=CCNS1 → C=C/C=C/C(C)(F)F.N=S (retro-[4+2] cycloaddition)

19
reactant, positions in Å
C -1.62 1.19 1.91
C -0.45 1.16 0.96
F 0.49 2.06 1.40
F -0.87 1.63 -0.26
C 0.24 -0.18 0.77
C 1.48 -0.06 -0.06
C 1.64 -0.56 -1.29
C 0.59 -1.30 -2.07
N -0.77 -1.16 -1.55
S -0.88 -1.45 0.11
H -2.40 0.52 1.56
H -1.99 2.20 1.98
H -1.29 0.86 2.90
H 0.51 -0.53 1.77
H 2.30 0.49 0.39
H 2.60 -0.44 -1.77
H 0.58 -0.93 -3.10
H 0.84 -2.36 -2.11
H -1.14 -0.25 -1.76

19
transition state, 53.1 kcal/mol above the reactant
C -1.27 0.79 2.37
C -0.11 1.21 1.51
F 0.96 1.46 2.34
F -0.40 2.41 0.92
C 0.33 0.22 0.48
C 0.99 0.61 -0.64
C 1.42 -0.27 -1.68
C 1.13 -1.60 -1.69
N -1.15 -1.38 -2.02
S -1.79 -0.57 -0.80
H -2.15 0.62 1.75
H -1.48 1.57 3.09
H -1.02 -0.13 2.89
H 0.32 -0.81 0.80
H 1.09 1.67 -0.82
H 1.86 0.17 -2.56
H 1.40 -2.22 -2.54
H 0.78 -2.13 -0.81
H -1.05 -0.74 -2.82

19
product, +50.6 kcal/mol relative to the reactant
C -1.23 0.71 2.39
C -0.01 1.17 1.63
F 1.03 1.28 2.52
F -0.23 2.42 1.14
C 0.45 0.26 0.52
C 0.83 0.71 -0.68
C 1.39 -0.11 -1.75
C 1.36 -1.45 -1.81
N -1.66 -1.62 -1.77
S -1.98 -0.26 -1.06
H -2.09 0.68 1.73
H -1.41 1.41 3.20
H -1.06 -0.28 2.79
H 0.57 -0.78 0.81
H 0.73 1.77 -0.88
H 1.85 0.43 -2.57
H 1.81 -1.97 -2.64
H 0.90 -2.05 -1.04
H -1.39 -1.44 -2.74

Bond lengths, start to saddle to product (Å; atoms in order): C5–S10 1.81, 2.59, 2.94; C8–N9 1.46, 2.32, 3.03


N[C@@H]1C(COF)=CCN[C@H]1O → F.N[C@@H]1C(C=O)=CCN[C@H]1O (loss of hydrogen fluoride)

22
reactant, positions in Å
N -0.47 1.99 -0.49
C -0.85 0.68 0.03
C 0.31 0.12 0.81
C 0.60 0.82 2.10
O 1.76 0.38 2.77
F 2.86 0.93 2.01
C 1.03 -0.91 0.36
C 0.73 -1.62 -0.92
N -0.24 -0.95 -1.78
C -1.31 -0.31 -1.05
O -2.09 -1.29 -0.41
H -1.23 2.41 -1.01
H 0.33 1.91 -1.10
H -1.70 0.82 0.70
H -0.18 0.60 2.84
H 0.64 1.90 1.96
H 1.86 -1.27 0.95
H 1.65 -1.75 -1.50
H 0.37 -2.62 -0.69
H 0.21 -0.27 -2.38
H -1.91 0.25 -1.78
H -2.24 -1.98 -1.06

22
transition state, 37.3 kcal/mol above the reactant
N -0.50 1.91 -0.34
C -0.87 0.56 0.08
C 0.31 -0.01 0.82
C 0.64 0.71 2.08
O 1.74 0.43 2.73
F 2.58 1.97 2.12
C 1.05 -1.01 0.34
C 0.72 -1.70 -0.95
N -0.24 -0.99 -1.80
C -1.32 -0.37 -1.05
O -2.10 -1.38 -0.46
H -1.27 2.38 -0.79
H 0.28 1.88 -0.99
H -1.72 0.65 0.76
H -0.20 1.03 2.71
H 1.10 1.78 1.71
H 1.90 -1.36 0.91
H 1.63 -1.85 -1.53
H 0.33 -2.69 -0.73
H 0.23 -0.29 -2.37
H -1.90 0.22 -1.77
H -2.27 -2.03 -1.14

22
product, -85.9 kcal/mol relative to the reactant
N -1.00 2.03 -0.15
C -1.11 0.61 0.16
C 0.19 0.19 0.79
C 0.49 0.79 2.10
O 1.54 0.69 2.71
F 3.77 -0.48 2.02
C 1.04 -0.65 0.19
C 0.75 -1.26 -1.14
N -0.36 -0.65 -1.87
C -1.48 -0.28 -1.02
O -2.05 -1.45 -0.49
H -1.85 2.40 -0.56
H -0.24 2.20 -0.80
H -1.91 0.50 0.90
H -0.34 1.36 2.55
H 2.99 -0.03 2.31
H 1.96 -0.94 0.68
H 1.64 -1.22 -1.77
H 0.53 -2.32 -0.99
H -0.05 0.16 -2.40
H -2.19 0.26 -1.65
H -2.17 -2.06 -1.22

Bond lengths, start to saddle to product (Å; atoms in order): C4–H16 1.09, 1.22, 2.64; O5–F6 1.45, 1.86, 2.61; F6–H16 2.42, 1.55, 0.94